Isomers, calculated energies in eV (gas phase, no zero-point energy; best shapes found; machine-learned potential)

isomer,energy
C=CC/C(Br)=C(/Cl)CC#N,0.00
N#CC[C@@]1(Cl)C[C@@H]2C[C@@]21Br,0.16 ± 0.03
CC(Cl)(CC#N)C1(Br)C=C1,0.89 ± 0.03
N=C=C[C@@]1(Cl)C[C@@H]2C[C@@]21Br,1.31 ± 0.03

isomer,energy
N/N=C1/CCSS1,0.00
NN1SCCC1=S,0.42 ± 0.02
NN1SCC=C1S,1.17 ± 0.02
N=NSCC[C]S,3.54 ± 0.02

isomer,energy
CN(C)[C@@H]1CC[C@H]1c1ccco1,0.00
C=CC(CN(C)C)c1ccco1,0.11 ± 0.04
C=C=CC(=O)[C@@H]1CC[C@H]1N(C)C,1.13 ± 0.04

isomer,energy
C/N=C(\F)C(C)/C=C\NC,0.00
C/N=C/C/C(C)=C(/F)NC,0.21 ± 0.03
CN/C=C/C(C)=C(/F)NC,0.28 ± 0.03
C/N=C(\F)[C@@]1(C)C[C@H]1NC,0.34 ± 0.03

isomer,energy
COC1CCCC1,0.00
C=C(CC)COC,0.66 ± 0.01
C=CC(C)COC,0.71 ± 0.01
CC/C=C/COC,0.71 ± 0.01
C=CCCCOC,0.74 ± 0.01
COCC1CCC1,0.90 ± 0.01

isomer,energy
COC(C)/C(=C\O)NC=O,0.00
CO/C(C)=C1/NCOC1O,0.60 ± 0.03
C=N/C(=C(\C)OC)C(O)O,0.89 ± 0.03
CO/C(C)=C(\C=O)NCO,0.91 ± 0.03